Computed reactions, easiest found (gas phase, no zero-point energy; relative to separate molecules; machine-learned potential)

reactant: C=CC=C.CSC(=O)CS(C)=O
product: C=C=CCC(O)(CS(C)=O)SC
barrier: 218 ± 4 kJ/mol
reaction energy: 37 ± 4 kJ/mol

reactant: C=CC=C.CSC(=O)CS(C)=O
product: C=CCCO[S+](C)/C=C(/[O-])SC
barrier: 238 ± 4 kJ/mol
reaction energy: 24 ± 4 kJ/mol

reactant: C=CC=C.CSC(=O)CS(C)=O
product: C=CC(C)O[S+]([CH2-])CC(=O)SC
barrier: 261 ± 4 kJ/mol
reaction energy: 60 ± 4 kJ/mol

reactant: C=CC=C.CSC(=O)CS(C)=O
product: C=C=CCOC(CS(C)=O)SC
barrier: 271 ± 4 kJ/mol
reaction energy: 81 ± 4 kJ/mol

reactant: C=CC=C.CSC(=O)CC(F)F
product: CSC1(CC(F)F)CC=CCO1
barrier: 156 ± 4 kJ/mol
reaction energy: -58 ± 4 kJ/mol

reactant: C=CC=C.CSC(=O)CC(F)F
product: C=CCCO/C(=C\C(F)F)SC
barrier: 215 ± 4 kJ/mol
reaction energy: 38 ± 4 kJ/mol

reactant: C=CC=C.CSC(=O)CC(F)F
product: C/C=C\CCSC(=O)CC(F)F
barrier: 218 ± 9 kJ/mol
reaction energy: -94 ± 4 kJ/mol

reactant: C=CC=C.CSC(=O)CC(F)F
product: C=C=CCOC(CC(F)F)SC
barrier: 266 ± 4 kJ/mol
reaction energy: 95 ± 4 kJ/mol